Isomers by computed energy, kcal/mol (gas phase, electronic energies; best shapes found; from a machine-learned potential, ±0.6 kcal/mol)

| isomer | energy |
|---|---|
| CC1=C(C(O)O)C(Cl)NC1 | 0.0 |
| C=C1CNCC1(Cl)C(O)O | 10.0 |
| C=NC/C(C)=C(/Cl)C(O)O | 23.0 |
| C=NCC(=C)C(Cl)C(O)O | 24.5 |
| C[C@@]12CN1C[C@@]2(Cl)C(O)O | 36.4 |

---

| isomer | energy |
|---|---|
| CCC(CO)c1ccco1 | 0.0 |
| CC[C@@H]1CO[C@@H]2C=CO[C@@H]12 | 30.4 |
| CC[C@@H]1CO[C@H]2C=CO[C@H]12 | 31.4 |
| CC[C@@H]1CO[C@H]2CC=C1O2 | 36.5 |
| CC[C@@H]1CO[C@@H]2CC=C1O2 | 36.8 |

---

| isomer | energy |
|---|---|
| CCCOP(C)C | 0.0 |
| CC(O)CP(C)C | 5.8 |
| CP(C)CCCO | 10.6 |

---

| isomer | energy |
|---|---|
| BC(=C)C(C)S | 0.0 |
| BC(C)(C)C=S | 2.7 |
| B[C@@H]1[C@@H](C)[C@H]1S | 5.1 |
| BC(C)CC=S | 5.8 |
| B[C@@]1(C)C[C@@H]1S | 6.3 |
| B=C(C)C(C)S | 19.2 |
| B=C(C)CCS | 21.2 |

---

| isomer | energy |
|---|---|
| C=CC(N)(CC)C(C)=S | 0.0 |
| C=C[C@@]1(CC)N[C@]1(C)S | 9.9 |
| C=C[C-](CC)/[NH+]=C(\C)S | 24.7 |
| C=C[C-](CC)/[NH+]=C(/C)S | 27.0 |

---

| isomer | energy |
|---|---|
| C/N=C/C(C(=O)Cl)=C(C)C | 0.0 |
| C/N=C/C(=C=O)C(C)(C)Cl | 5.9 |
| CN1C=C(C(=O)Cl)C1(C)C | 8.3 |
| CN(C=C=C=O)C(C)(C)Cl | 18.0 |

---

| isomer | energy |
|---|---|
| COC(=O)CC(Br)CO | 0.0 |
| COC(=O)C(CO)CBr | 1.8 |
| COC(=O)C(Br)CCO | 4.2 |
| CO/C(O)=C(/CO)CBr | 24.8 |
| CO[C@@]1(O)OC[C@@H]1CBr | 25.8 |
| CO/C(O)=C(\CO)CBr | 26.6 |

---

| isomer | energy |
|---|---|
| CC[C@@H](C=O)[C@@H](C)OSC | 0.0 |
| C=C[C@@H](CO)[C@H](C)OSC | 11.5 |
| CSOC(C)C1(CO)CC1 | 15.7 |

---

| isomer | energy |
|---|---|
| C=C(C)C(F)=C=C(O)F | 0.0 |
| C=C(CO)C(F)=C=CF | 10.9 |
| CC1(C(F)=C=CF)CO1 | 22.2 |
| C/C(CO)=C(/F)C#CF | 22.9 |
| OCC1CC(F)=C=C1F | 25.0 |
| C[C@@]1([C@H](F)C#CF)CO1 | 35.2 |

---

| isomer | energy |
|---|---|
| C[SiH2]NC[C@](C)(F)[C@@H](C)N | 0.0 |
| C[C@@H](N)[C@@](C)(F)CN(C)[SiH3] | 18.4 |
| CN([SiH3])CC(C)(F)CCN | 22.1 |